Calculated relative energies of isomers, kcal/mol (gas phase, no zero-point energy; best shapes found; from a machine-learned potential, ±0.5 kcal/mol)

N#CCC(N)C#N < N#CC1CC(=N)N1 < N#CC(N)C=C=N
0.0, 14.6, 26.4